Calculated reaction energies (electronic energies, gas phase; products apart; machine-learned potential, ±1.5 kJ/mol)

COCC(=O)[C:1](C)([OH:2])[OH:3] → COCC(=O)[C:1](C)=[O:3].[OH2:2] (loss of water): broken C1–O2, O3–H4; formed O2–H4; ΔE 44 kJ/mol

COC[C:1](C(C)(O)[OH:3])=[O:2] → COC[C@:1]1([OH:2])[C@](C)(O)[O:3]1 (rearrangement): broken O3–H4; formed C1–O3, O2–H4; ΔE 61 kJ/mol

COCC(=O)[C:1](O)([CH3:2])[OH:3] → COCC(=O)[C:1](O)=[CH2:2].[OH2:3] (loss of water): broken C1–O3, C2–H4; formed O3–H4; ΔE 67 kJ/mol

CO[CH2:1]C(C(C)(O)O)=[O:2] → CO/[CH:1]=C(\C(C)(O)O)[OH:2] ([1,3] hydrogen shift): broken C1–H3; formed O2–H3; ΔE 36 kJ/mol

COCC(=O)[C:1](O)([CH3:2])[OH:3] → COCC(=O)[C:1](O)=[O:3].[CH4:2] (loss of methane): broken C1–C2, O3–H4; formed C2–H4; ΔE 7 kJ/mol